Isomers by computed energy, kJ/mol (gas phase, electronic energies; best shapes found)

| isomer | energy |
|---|---|
| C=CC(=O)C[SiH2]Br | 0 |
| O=C1C[SiH2]CC1Br | 59 ± 2 |
| O=C1C[SiH2]C(Br)C1 | 64 ± 2 |
| OC1=C[SiH2]CC1Br | 77 ± 2 |
| OC1=C(Br)C[SiH2]C1 | 78 ± 2 |
| OC1(Br)C=C[SiH2]C1 | 99 ± 2 |

---

| isomer | energy |
|---|---|
| BCC(=C\N)/C(C)=C\N | 0 |
| BC[C@@H](C=N)[C@H]1C[C@@H]1N | 50 ± 3 |
| BC/C(=C\N)[C@H]1C[C@@H]1N | 53 ± 3 |

---

| isomer | energy |
|---|---|
| C=C(/C=C/O)C1=CBCS1 | 0 |
| O=C/C=C1/CC12CBCS2 | 101 ± 3 |
| C=C1[C@H](C=O)[C@]12CBCS2 | 116 ± 3 |
| C=C1/C(=C/O)C12CBCS2 | 175 ± 3 |

---

| isomer | energy |
|---|---|
| CSCC(=S)SC=O | 0 |
| O=CCSCC(=S)S | 9 ± 2 |
| CS/C=C(/S)SC=O | 15 ± 2 |
| CS/C=C([S-])\[S+]=C/O | 139 ± 2 |

---

| isomer | energy |
|---|---|
| ON=C=N/C=C/F | 0 |
| [O-]N=C=[N+]=CCF | 21 ± 9 |
| O=NC1=NCC1F | 57 ± 9 |
| O=NC1=NC1CF | 130 ± 9 |

---

| isomer | energy |
|---|---|
| CN/C=C\C(Cl)CC=S | 0 |
| CNC[C@H]1C(=S)C[C@@H]1Cl | 11 ± 3 |
| CNCC1=C(S)CC1Cl | 24 ± 3 |